Easiest reactions found, calculated (electronic energies, gas phase; reactants and products apart; from a machine-learned potential)

reaction, barrier, reaction energy (kJ/mol)
CC(Cl)/C=C\O.OC(S)(Cl)C=S>>C/C(Cl)=C/[C@@H](O)[C@@H](S)[C@@](O)(S)Cl  118 ± 4  -90 ± 4
C=CC1(C)ONS1>>C=CC(C)=O.N=S  112 ± 2  -80 ± 9
C=CC1(C)ONS1>>CC1=CCSNO1  125 ± 9  -105 ± 2
C=CC1(C)ONS1>>C=C/C(C)=[S+]/N[O-]  164 ± 9  47 ± 9
C=CC1(C)ONS1>>C=CC(C)=S.N=O  176 ± 9  33 ± 9